Computed barriers for different R in [R]C1C=CCC1 (loss of hydrogen) (gas phase, electronic energies; products apart; closed-shell steps only; lowest routes found; from a machine-learned potential, ±0.5 kcal/mol)

R = chloro: ClC1C=CCC1 → ClC1=CC=CC1.[H][H]

| R | barrier relative to R = H (kcal/mol) | reaction energy (kcal/mol) |
|---|---|---|
| hydroxy | -1 | +29 |
| chloro | +3 | +33 |
| bromo | +4 | +34 |
| amino | -4 | +27 |
| H | 0 | +31 |
(R = H: 64 kcal/mol)